Isomers, calculated energies in kJ/mol (gas phase, electronic energies; best shapes found; from a machine-learned potential)

C=C1C=CCO1 < C=CCC=C=O < C#COCC=C
0, 37 ± 1, 206 ± 1

C[C@@H]1SC[C@H](N)[C@H]1O < C=C[C@H](O)[C@@H](N)CS < C[C@@H]1N[C@@H](CS)[C@H]1O < C[C@H]1O[C@@H]1[C@@H](N)CS
0, 86 ± 2, 115 ± 2, 123 ± 2

C[C@H]1OCC(=S)O[C@@H]1C < C[C@H]1OC=C(S)O[C@@H]1C < C=C[C@@H](C)O[C@@H](S)C=O < C=CC(C)O/C(S)=C\O < C=CC(C)O/C=C(\O)S < C[C@@H](O)[C@@H](C)OC=C=S
0, 24 ± 3, 82 ± 3, 88 ± 3, 99 ± 3, 120 ± 3

C[C@H]1CC(=O)O[C@@H]1CCS < C[C@H]1CC(=O)O[C@H]1CCS < O=C(O)CC/C=C\CCS < C=C(O)OC1CCSCC1 < C=C1O[C@H](C)[C@H](CCS)O1 < C=C1O[C@H](C)[C@@H](CCS)O1 < C=CC(CCS)OC(=C)O
0, 4 ± 3, 48 ± 3, 102 ± 3, 127 ± 3, 128 ± 3, 191 ± 3